Computed reactions, easiest found (gas phase, electronic energies; relative to separate molecules; ±0.8 kcal/mol)

{
 "reactant": "CC(=O)c1ccc(C)cc1.[SiH4]",
 "reactions_kcal_mol": [
  {
   "product": "Cc1ccc(C(C)O[SiH3])cc1",
   "barrier": 37.2,
   "reaction_energy": -35.0,
   "type": "addition"
  },
  {
   "product": "CC(=O)C1=CC([SiH3])C(C)=CC1",
   "barrier": 45.4,
   "reaction_energy": 1.9,
   "type": "addition"
  },
  {
   "product": "CC(=O)C1=CCC(C)=CC1[SiH3]",
   "barrier": 47.7,
   "reaction_energy": 1.9,
   "type": "addition"
  },
  {
   "product": "CC(=O)C1([SiH3])C=CC(C)=CC1",
   "barrier": 71.4,
   "reaction_energy": 6.3,
   "type": "addition"
  }
 ]
}